Calculated reactions, lowest barriers found (electronic energies, gas phase; products apart; closed-shell steps only; machine-learned potential)

Reactions of COCCS(C)(=O)=O
  COCC=S(C)(=O)O   activation energy 62 ± 1 kcal/mol; reaction energy 44 ± 1 kcal/mol
  C=S(=O)(O)CCOC   activation energy 66 ± 1 kcal/mol; reaction energy 45 ± 1 kcal/mol
  C.C=COC.O=S=O   activation energy 82 ± 1 kcal/mol; reaction energy 18 ± 1 kcal/mol
  C.COCC=S(=O)=O   activation energy 94 ± 2 kcal/mol; reaction energy 40 ± 1 kcal/mol

Reactions of CPC(/C=C/S)CO
  C=O.CP/C=C/CS   activation energy 48 ± 1 kcal/mol; reaction energy 21 ± 1 kcal/mol
  C=O.CP/C=C\CS   activation energy 50 ± 1 kcal/mol; reaction energy 21 ± 1 kcal/mol
  CPC(CO)CC=S   activation energy 60 ± 1 kcal/mol; reaction energy 2 ± 1 kcal/mol
  C=C(/C=C/S)PC.O   activation energy 66 ± 1 kcal/mol; reaction energy 8 ± 1 kcal/mol
  CP[C@@H]1CO[C@@H](S)C1   activation energy 70 ± 1 kcal/mol; reaction energy -9 ± 1 kcal/mol
  CP[C@@H]1CO[C@@H]1CS   activation energy 73 ± 1 kcal/mol; reaction energy 10 ± 1 kcal/mol
  C=O.CPC/C=C/S   activation energy 90 ± 1 kcal/mol; reaction energy 20 ± 1 kcal/mol

Reactions of C/N=C(/NC(=N)Br)C(F)Cl
  Br.C/N=C(/N=C=N)C(F)Cl   activation energy 35 ± 1 kcal/mol; reaction energy 21 ± 1 kcal/mol
  C/N=C(/N=C(/N)Br)C(F)Cl   activation energy 49 ± 1 kcal/mol; reaction energy 1 ± 1 kcal/mol
  C=N/C(=C/Cl)NC(=N)Br.F   activation energy 77 ± 1 kcal/mol; reaction energy 13 ± 1 kcal/mol